Calculated relative energies of isomers, kcal/mol (electronic energies, gas phase; best shapes found; from a machine-learned potential, ±0.7 kcal/mol)

| isomer | energy |
|---|---|
| CC1C(S(C)=O)=CSC1Br | 0.0 |
| CS(=O)C1C2CC1C(Br)S2 | 12.2 |
| CS(=O)C(C=S)C/C=C\Br | 19.8 |
| CS(=O)C(C=S)C/C=C/Br | 21.1 |
| C=CC(Br)S/C=C/S(C)=O | 23.4 |
| C=CC(Br)S/C=C/OSC | 24.8 |
| C=CC1(Br)SC1[CH-][S+](C)O | 44.3 |
| C=CC(Br)S/C=C/[S+]([CH2-])O | 53.3 |
| C=CC(Br)S/C=[C-]/[S+](C)O | 60.7 |

| isomer | energy |
|---|---|
| B/C(C#N)=C\CC | 0.0 |
| B=NC#CCCC | 4.9 |
| B=C(C#N)CCC | 17.6 |
| BC(=C=N)C1CC1 | 25.1 |

| isomer | energy |
|---|---|
| C#CCC1CC=C(F)SC1 | 0.0 |
| C#CCC(C=S)C/C=C\F | 20.1 |
| C#CC/C=C\SC(F)C=C | 23.5 |

| isomer | energy |
|---|---|
| CC(=C=N)[C@H]1[C@H](C)[C@H]1[SiH3] | 0.0 |
| CC1=C(N)[C@@]12[C@H](C)[C@H]2[SiH3] | 29.9 |
| CC1=C([C@H](C)C=[SiH2])[C@@H]1N | 39.6 |